Isomers, calculated energies in eV (gas phase, no zero-point energy; best shapes found; ±0.03 eV)

isomer,energy
CCSCCC#N,0.00
CCSCC=C=N,1.11
C=C=NCSCC,1.35

---

isomer,energy
CC[C@]1(O)N[C@@H](C)CO1,0.00
COCC(C)NC(C)=O,0.02
C=C(O)NC(C)COC,1.08
C=C([O-])[NH2+]C(C)COC,1.83